Computed reactions, easiest found (gas phase, no zero-point energy; reactants and products apart; from a machine-learned potential)

# C[C@H](CC(N)=S)[C@H](F)OCCl

| product | barrier (kJ/mol) | reaction energy (kJ/mol) |
|---|---|---|
| C[C@H](CC(=N)S)[C@H](F)OCCl | 165 ± 3 | 47 ± 3 |
| C/C(=C/OCCl)CC(N)=S.F | 239 ± 3 | 87 ± 3 |
| C=C(N)S.C=CC(F)OCCl | 264 ± 3 | 191 ± 3 |
| C/C=C(\F)OCCl.C=C(N)S | 312 ± 3 | 217 ± 3 |
| C[C@H](/C=C(\[NH3+])[S-])[C@H](F)OCCl | 347 ± 3 | 151 ± 3 |
| CC(CC(N)=S)C(=O)F.CCl | 352 ± 3 | -19 ± 3 |
| CC(C=O)CC(N)=S.FCCl | 363 ± 3 | 73 ± 3 |
| CC(C)C(F)OCCl.N=C=S | 396 ± 3 | 70 ± 3 |

* * *

# C=NOC1=N[C@H]2O[C@@H]12

| product | barrier (kJ/mol) | reaction energy (kJ/mol) |
|---|---|---|
| C=NOC#[N+]/C=C/[O-] | 73 ± 2 | -66 ± 2 |
| C#N.O=C1N[C@H]2O[C@@H]12 | 85 ± 2 | -226 ± 2 |
| C=NOc1cocn1 | 148 ± 9 | -258 ± 2 |

* * *

# C/C(F)=C\S.C1[C-]2[S+]3NC123

| product | barrier (kJ/mol) | reaction energy (kJ/mol) |
|---|---|---|
| C[C@](F)(C=S)[C@@]12C[C@@H]1SN2 | 2 ± 3 | -317 ± 3 |

* * *

# CC#CC/C=C/NCS

| product | barrier (kJ/mol) | reaction energy (kJ/mol) |
|---|---|---|
| CC#CCC/C=[NH+]\C[S-] | 121 ± 3 | 89 ± 3 |
| CC#CC/C=C/[NH2+]C[S-] | 154 ± 3 | 113 ± 3 |
| CC#CCC/C=[NH+]/C[S-] | 161 ± 3 | 79 ± 3 |
| C/C=C1\CC1/C=N\CS | 276 ± 3 | 22 ± 3 |
| CC#CCC/C=N/CS | 285 ± 3 | -7 ± 3 |
| CC1=CC=CC1NCS | 300 ± 3 | -110 ± 3 |
| CC1=CC1/C=C/NCS | 319 ± 3 | 75 ± 3 |

* * *

# NNN=O

| product | barrier (kJ/mol) | reaction energy (kJ/mol) |
|---|---|---|
| [NH-]/[NH+]=N\O | 83 ± 1 | 51 ± 1 |
| N/N=N/O | 146 ± 1 | -24 ± 1 |
| N=NON | 207 ± 8 | 78 ± 1 |
| ON1NN1 | 324 ± 1 | 162 ± 1 |

* * *

# CC(C)=C(Br)C#CN

| product | barrier (kJ/mol) | reaction energy (kJ/mol) |
|---|---|---|
| CC(C)=C=C=C(N)Br | 182 ± 2 | 23 ± 2 |
| CC(C)=C(Br)C=C=N | 300 ± 2 | -44 ± 2 |
| CC(C)C(Br)=C=C=N | 305 ± 3 | 11 ± 2 |
| C/C(Br)=C(\C)C#CN | 353 ± 3 | 0 ± 2 |